Loss of carbon monoxide, calculated (gas phase, no zero-point energy; products apart; closed-shell steps only)

(reaction energy, barrier; kJ/mol)
- NOCC(O)(S)C(F)=C=O → NOC[C@@]1(O)S[C@@H]1F.[C-]#[O+]: -68 ± 3, 174 ± 3
- C[SiH](C=O)/C=C\F → C[SiH2]/C=C\F.[C-]#[O+]: -8 ± 2, 199 ± 2
- CC/[N+](=C1/[BH2-]O1)C(C)Cl → BN(CC)C(C)Cl.[C-]#[O+]: -68 ± 3, 91 ± 3
- C=NC(O)C(=O)Cl → O/C=N/CCl.[C-]#[O+]: -9 ± 2, 188 ± 2
- CN(C(=O)C=O)C1CO1 → CN([C]O)C1CO1.[C-]#[O+]: 140 ± 3, 236 ± 3
- O=C(CCl)C1=NN1 → N#CNCCl.[C-]#[O+]: -234 ± 2, 223 ± 9
- CCOC(C)[SiH2]C(C)=O → CCOC(C)[SiH2]C.[C-]#[O+]: -17 ± 3, 352 ± 3
- CNC([S-])=C=[OH+] → CN[C]S.[C-]#[O+]: -9 ± 2, 54 ± 2
- C#CC(C)(C)C(=N)C=O → C#CC(C)(C)[C]N.[C-]#[O+]: 164 ± 3, 247 ± 3
- O=CC(Cl)C(=O)C=S → O/C(C=S)=C/Cl.[C-]#[O+]: -12 ± 2, 178 ± 2
- [C-]#[N+]C(=O)C(=O)Cl → [C-]#[N+]C(=O)Cl.[C-]#[O+]: 2 ± 2, 171 ± 2